Lowest calculated barriers found (electronic energies, gas phase; products apart; machine-learned potential, ±0.6 kcal/mol)

From C=C(CF)[C@@H](S)[C@@H](C)O
* C[C@@H](O)[C@@H]1S[C@@]1(C)CF, barrier 52.3 kcal/mol, reaction energy -6.2 kcal/mol
* C[C@H]1O[C@@](C)(CF)[C@H]1S, barrier 70.1 kcal/mol, reaction energy +3.5 kcal/mol
* C=C(CF)/C(S)=C\C.O, barrier 71.0 kcal/mol, reaction energy +12.5 kcal/mol  (loss of water)
* C[C@H]1OC[C@H](CF)[C@H]1S, barrier 73.6 kcal/mol, reaction energy -6.7 kcal/mol
* C=CC(S)C(=C)CF.O, barrier 74.3 kcal/mol, reaction energy +17.4 kcal/mol  (loss of water)